Substituent effects on [R]C1=CC(=O)OC1=O with vinyl alcohol (addition), calculated (gas phase, no zero-point energy; relative to separate molecules; lowest routes found; machine-learned potential)

R = hydroxymethyl: C=CO.O=C1C=C(CO)C(=O)O1 → C=COC1(O)C=C(CO)C(=O)O1

barrier, eV
C=CO.O=C1C=C([SiH3])C(=O)O1 → C=COC1(O)C=C([SiH3])C(=O)O1: 1.69 ± 0.03
C=CO.O=C1C=CC(=O)O1 → C=COC1(O)C=CC(=O)O1: 1.74 ± 0.02
C=CO.O=C1C=C(CF)C(=O)O1 → C=COC1(O)C=C(CF)C(=O)O1: 1.76 ± 0.04
C=CO.O=C1C=C(CO)C(=O)O1 → C=COC1(O)C=C(CO)C(=O)O1: 1.80 ± 0.02
C=CO.COC1=CC(=O)OC1=O → C=COC1(O)C=C(OC)C(=O)O1: 1.83 ± 0.02
C=CO.CSC1=CC(=O)OC1=O → C=COC1(O)C=C(SC)C(=O)O1: 1.86 ± 0.04